Calculated relative energies of isomers, kcal/mol (gas phase, electronic energies; best shapes found; from a machine-learned potential)

| isomer | energy |
|---|---|
| C[C@@H]1CC(=O)C[C@H]1S | 0.0 |
| CC1=C(O)CCC1S | 8.3 ± 0.6 |
| CC1(C)C(=O)CC1S | 18.3 ± 0.6 |
| C=C(O)C/C(C)=C/S | 26.6 ± 0.6 |
| C[C@@]1(O)C[C@@]1(C)C=S | 33.2 ± 0.6 |
| C[C@H]1C[C@]1(O)CC=S | 38.3 ± 0.6 |
| C[C@@H](S)[C@]1(C)CC1=O | 39.6 ± 0.6 |
| C[C@@]12C[C@]1(O)C[C@H]2S | 42.1 ± 0.6 |
| C[C@@H]1CC(=[OH+])C[C@H]1[S-] | 58.4 ± 2.1 |

| isomer | energy |
|---|---|
| N#C/C(O)=C/C=C=O | 0.0 |
| N#C/C(O)=C\C=C=O | 1.9 ± 0.6 |
| N#C[C@@]1(O)[C@@H]2C(=O)[C@@H]21 | 32.5 ± 0.6 |
| N#C[C@@]1(O)C2=C(O)[C@@H]21 | 65.5 ± 0.6 |

| isomer | energy |
|---|---|
| N=C1CCNC1=O | 0.0 |
| C=CC(=N)C(N)=O | 10.2 ± 0.5 |
| C=C=C(N)C(N)=O | 24.8 ± 0.5 |
| C=CC(=N)C(=N)O | 25.9 ± 0.5 |
| C=CC(=[NH2+])C(=N)[O-] | 36.3 ± 0.5 |

| isomer | energy |
|---|---|
| NC(=O)/C=C\O | 0.0 |
| N/C(O)=C\C=O | 10.9 ± 0.4 |
| N=C(O)/C=C\O | 14.1 ± 0.4 |

| isomer | energy |
|---|---|
| C=C(CC)C(=O)NC1CCS1 | 0.0 |
| C=C(CC)C(=O)/N=C/SCC | 2.0 ± 0.8 |
| C=C(CC)C(=O)/N=C/CCS | 6.1 ± 0.8 |

| isomer | energy |
|---|---|
| CC(CNC=O)OC[SiH3] | 0.0 |
| O[C@@H]1C[C@H](OC[SiH3])CN1 | 9.8 ± 0.6 |
| CC(C/N=C\O)OC[SiH3] | 17.5 ± 0.6 |
| NCC(CC=O)OC[SiH3] | 17.5 ± 0.6 |
| O[C@@H]1[CH-][C@H](OC[SiH3])C[NH2+]1 | 66.6 ± 0.7 |

| isomer | energy |
|---|---|
| C=C=[BH-]C#[O+] | 0.0 |
| B1C2=C1OC2 | 57.6 ± 0.4 |
| [BH-]1=C2[O+]=CC12 | 64.2 ± 0.4 |

| isomer | energy |
|---|---|
| C=C1N=C(O)OCCS1 | 0.0 |
| C=C=NC(=O)OCCS | 9.9 ± 0.6 |
| C=C=NC(=O)SCCO | 13.9 ± 0.6 |
| C=C=NC1(O)OCCS1 | 17.6 ± 0.6 |
| C=C/N=C(/O)OCC=S | 17.9 ± 0.6 |

| isomer | energy |
|---|---|
| C=CCCN(C)C(=O)S | 0.0 |
| C=C1CCN(C)C1(O)S | 9.1 ± 0.6 |
| C=C(CCNC)C(=O)S | 9.8 ± 0.6 |
| C=NCC/C(C)=C(/O)S | 19.2 ± 0.6 |
| C=C1CC[NH+](C)C1(O)[S-] | 19.3 ± 0.7 |

| isomer | energy |
|---|---|
| O=C(Cl)[C@H]1C[C@@H]1Br | 0.0 |
| O=C(Cl)C1(Br)CC1 | 3.3 ± 0.5 |
| C=C(Br)/C=C(/O)Cl | 12.2 ± 0.5 |
| O[C@@]1(Cl)[C@@H]2C[C@@]21Br | 39.1 ± 0.5 |